Calculated reactions, lowest barriers found (gas phase, electronic energies; products apart; machine-learned potential, ±0.4 kcal/mol)

{"reactant": "C=C1[Si@@H](C(C)C)[C@]1(Br)SO", "reactions_kcal_mol": [{"product": "C=C(C(=S)Br)[SiH](O)C(C)C", "barrier": 13.9, "reaction_energy": -68.8}, {"product": "C=C1[C-](Br)[S+](O)[SiH]1C(C)C", "barrier": 14.0, "reaction_energy": -6.5, "type": "[1,2] shift of a group"}]}

* * *

{"reactant": "C=CN(C)C=S", "reactions_kcal_mol": [{"product": "C[N+]1=CCC1[S-]", "barrier": 50.3, "reaction_energy": 37.4, "type": "ring closure (ring of 4)"}, {"product": "C=CS/C=N/C", "barrier": 59.7, "reaction_energy": 11.7, "type": "[1,3] shift of a group"}, {"product": "C=C/N=C/SC", "barrier": 68.6, "reaction_energy": 5.8, "type": "[1,3] shift of a group"}, {"product": "C#C.C/N=C/S", "barrier": 77.0, "reaction_energy": 50.0, "type": "loss of acetylene"}]}